Addition, calculated (gas phase, no zero-point energy; relative to separate molecules; closed-shell steps only; from a machine-learned potential, ±0.04 eV)

(barrier, reaction energy; eV)
CC1(O)ON1P.Oc1nccs1 | C[C@@]1(O)ON1P[C@]1(O)N=CCS1 | 1.93 | -0.18
NC1([SiH3])C=N1.O=c1occ(O)o1 | OC1=CO[C@@](O)(N[C@@]2([SiH3])C=N2)O1 | 1.73 | +0.13
C=CSCCF.[PH2]#[N+]/C=C/[S-] | CC(SC=C=NP)SCCF | 1.43 | -0.84
CC#CC1CO1.CC(=N)/N=C/O | CC#C[C@@]1([C@H](O)/N=C(/C)N)CO1 | 1.52 | -0.92
C/C=C(\C)CF.CC1NN=C1F | CCC(C)(CF)N1NC(C)=C1F | 1.75 | -0.41
CSSNC=S.O=CC1=CCC1 | CSS/N=C/SC1(C=O)CCC1 | 1.28 | -0.84
C/N=C1\CC1S.C=COC1NS1 | C=N[C@@]1([C@H](C)O[C@@H]2NS2)C[C@H]1S | 1.39 | -1.46
CC1C(=N)N1O.NCC1=C(Cl)N1 | C[C@@H]1N(O)[C@]1(N)[C@@]1(CN)N=C1Cl | 0.44 | -3.00
C1=C[C@H]2S[C@@H]12.N/C=C(/F)NO | N=C[C@@](F)(NO)[C@@H]1C[C@H]2S[C@@H]12 | 0.89 | -2.00
N/C=C(\F)CN.O=C(Br)CF | N/C=C(\F)[C@@H](N)[C@@](O)(Br)CF | 1.46 | -0.57
O=C(F)C(=O)F.O=C1COON1 | O=C(F)C(O)(F)OC1=NOOC1 | 0.65 | -0.19
C/C=C(/C)S.Cc1ccc[nH]1 | CC(=S)[C@@H](C)[C@H]1C=C(C)NC1 | 1.16 | -0.10
N/C=C(\F)CN.O=C(Br)CF | N/C=C(/F)[C@@H](N)[C@](O)(Br)CF | 1.31 | -0.60
CSSNC=S.O=CC1=CCC1 | CSSNCSC1CCC1=C=O | 1.71 | -0.33
C/C=N\C#CBr.Cl/C=C\CBr | C[C@@H](NC#CBr)[C@@H](Cl)/C=C\Br | 1.74 | -0.83
C/C=C/C#CCl.CC(C)=NC=S | CC=C=C=C(Cl)C(S)N=C(C)C | 1.20 | -0.58
C#CCNC=S.CC1=CCCP1 | C=C(CNC=S)C1CCP=C1C | 1.20 | -1.80
C/[B-](C#[O+])=C\F.CC(Br)OCO | CB(CF)C(=O)OCOC(C)Br | 1.17 | -1.20
NO/C=N/S.PN1C=CCC1 | PN1CCCC1NO/C=N/S | 1.98 | -0.96
CC(Cl)=C(O)O.OSC1=CN1 | C[C@@H](Cl)C(O)(O)[C@]1(SO)C=N1 | 0.80 | -2.46
N/C=C\Cl.NCOC(=O)F | N=C[C@@H](Cl)[C@](O)(F)OCN | 2.12 | +0.06
C=CC#COO.NC(O)CN=O | C=C/C(=C\OO)O/N=C/C(N)O | 1.29 | -2.41
CC1=NCC1.Cc1ncoc1Cl | C=C1N=CO[C@@]1(Cl)[C@@]1(C)CCN1 | 1.61 | -0.50
C=C(C)OPC.C=C1O[C@@H]2N[C@H]12 | C=C(C)OP(C)[C@]1(C)O[C@@H]2N[C@@H]21 | 3.26 | -1.32
C=N[Si](C)(N)S.O=CC(O)CO | C=N[Si@@](C)(N)SOC[C@@H](O)CO | 3.95 | +0.44